Addition: 12 computed examples (electronic energies, gas phase; relative to the pair in contact; closed-shell steps only; from a machine-learned potential)

(barrier, reaction energy; kcal/mol)
- C=[O+]C.CC(C)(C)CC(=O)O → COC[OH+]C(=O)CC(C)(C)C: 0.6 ± 0.4, -0.1 ± 0.4
- CC#[O+].O=C(O)Cc1ccc(Cl)cc1 → CC(=O)OC(=[OH+])Cc1ccc(Cl)cc1: 1.3 ± 1.0, -1.6 ± 1.0
- C=[O+]C.CSCC(=O)O → COC[S+](C)CC(=O)O: 6.5 ± 0.6, -17.5 ± 0.6
- CCCC(=O)O.O=[N+]=O → CCCC(=O)O[N+](=O)O: 14.8 ± 0.6, 14.1 ± 0.6
- C[C+](C)C.O=C(O)CBr → CC(C)C[OH+]C(=O)CBr: 20.9 ± 0.6, 4.9 ± 0.6
- C[C+](C)C.O=C(O)CC(F)(F)F → CC(C)COC(=[OH+])CC(F)(F)F: 22.6 ± 0.8, -1.6 ± 0.8
- C=[NH2+].CC#CCC(=O)O → C=C=C(C[NH3+])CC(=O)O: 23.0 ± 0.6, -18.8 ± 0.6
- CC#[O+].O=C(O)CC(=O)O → CC(=[OH+])O/C(O)=C\C(=O)O: 33.5 ± 0.4, 20.4 ± 0.4
- C#Cc1ccc(N)cc1.C=[N+]([O-])[O-] → C#CC1=CC(CN([O-])[O-])C(=[NH2+])C=C1: 33.5 ± 0.9, 33.1 ± 0.9
- C=CCC(=O)O.[Br-] → CC(Br)CC(=O)[O-]: 37.7 ± 0.5, 16.2 ± 0.5
- C=[NH2+].CC#CCC(=O)O → C=[NH+]/C(C)=C/CC(=O)O: 43.6 ± 0.6, -17.7 ± 0.6
- C=[NH2+].CC#CCC(=O)O → C/C(C=[NH2+])=C\CC(=O)O: 74.6 ± 0.6, -28.9 ± 0.6